Lowest calculated barriers found (electronic energies, gas phase; relative to separate molecules; products apart, ions in contact)

C#CCCS(=O)(=O)Cl.CS
- C=C(CCS(=O)(=O)Cl)SC: barrier 47.9 ± 0.7 kcal/mol; energy change -39.2 ± 0.7 kcal/mol  (addition)
- C#CCCS(=O)(O)(Cl)SC: barrier 50.1 ± 0.7 kcal/mol; energy change 40.7 ± 0.7 kcal/mol  (addition)

* * *

CC(=O)CS(=O)(=O)Cl.CS
- CSC(C)(O)CS(=O)(=O)Cl: barrier 37.3 ± 0.7 kcal/mol; energy change -11.8 ± 0.7 kcal/mol  (addition)
- CSS(=O)(O)(Cl)CC(C)=O: barrier 44.2 ± 0.8 kcal/mol; energy change 36.6 ± 0.7 kcal/mol  (addition)

* * *

CS.O=S(=O)(Cl)CC(F)F
- CSS(=O)(=O)CC(F)F.Cl: barrier 39.3 ± 0.7 kcal/mol; energy change -1.6 ± 0.7 kcal/mol
- CSS(=O)(O)(Cl)CC(F)F: barrier 42.8 ± 0.7 kcal/mol; energy change 36.2 ± 0.7 kcal/mol  (addition)

* * *

CS.O=S(=O)(Cl)Cc1ccco1
- CSS(=O)(O)(Cl)Cc1ccco1: barrier 49.3 ± 0.8 kcal/mol; energy change 38.9 ± 0.8 kcal/mol  (addition)
- CS[C@H]1C=CO[C@@H]1CS(=O)(=O)Cl: barrier 54.0 ± 2.2 kcal/mol; energy change -3.2 ± 0.8 kcal/mol  (addition)

* * *

CS.CS(=O)CS(=O)(=O)Cl
- CSS(=O)(O)(Cl)CS(C)=O: barrier 53.8 ± 0.7 kcal/mol; energy change 34.5 ± 0.7 kcal/mol  (addition)

* * *

C=C(C)CS(=O)(=O)Cl.CS
- C=C(C)CS(=O)(=O)[SH+]C.[Cl-]: barrier 41.2 ± 0.7 kcal/mol; energy change 28.5 ± 0.7 kcal/mol  (substitution at sulfur)
- CSC(C)(C)CS(=O)(=O)Cl: barrier 47.6 ± 2.1 kcal/mol; energy change -21.4 ± 0.7 kcal/mol  (addition)

* * *

CCS(=O)(=O)Cl.CS
- CCS(=O)(=O)[SH+]C.[Cl-]: barrier 39.4 ± 0.6 kcal/mol; energy change 27.9 ± 0.6 kcal/mol  (substitution at sulfur)
- CCS(=O)(O)(Cl)SC: barrier 42.1 ± 0.6 kcal/mol; energy change 35.0 ± 0.6 kcal/mol  (addition)

* * *

C#CCS(=O)(=O)Cl.CS
- C#CCS(=O)(=O)SC.Cl: barrier 41.8 ± 0.7 kcal/mol; energy change -3.8 ± 0.6 kcal/mol
- C#CCS(=O)(O)(Cl)SC: barrier 48.9 ± 0.7 kcal/mol; energy change 38.5 ± 0.6 kcal/mol  (addition)
- C#CCS(=O)(O)(Cl)CS: barrier 85.3 ± 0.6 kcal/mol; energy change 29.4 ± 0.6 kcal/mol  (addition)